Loss of carbon monoxide: 11 computed examples (gas phase, electronic energies; products apart; closed-shell steps only; from a machine-learned potential)

(barrier, reaction energy; eV)
- CB(N)C=O → CBN.[C-]#[O+]: 1.32 ± 0.02, 0.10 ± 0.02
- CC(C)C[SiH2]C=O → CC(C)C[SiH3].[C-]#[O+]: 2.06 ± 0.02, -0.10 ± 0.02
- CCP1COC1=O → CCP1CO1.[C-]#[O+]: 2.38 ± 0.02, 0.58 ± 0.02
- C=CC(=C=CC)C=O → CC=C=C=CC.[C-]#[O+]: 2.44 ± 0.01, 0.49 ± 0.01
- O=CC(=O)C(F)(Cl)CCO → O[C]C(F)(Cl)CCO.[C-]#[O+]: 2.57 ± 0.03, 2.06 ± 0.03
- O=CC1=NCCCC1 → [C-]#[O+].[C]1CCCCN1: 2.61 ± 0.03, 1.76 ± 0.02
- CCO/C=C(/C)OC=O → CCO/C=C(/C)O.[C-]#[O+]: 2.61 ± 0.02, 0.20 ± 0.02
- O=CC1(F)CC1=O → OC1=C(F)C1.[C-]#[O+]: 2.64 ± 0.02, 1.10 ± 0.02
- CCCC(C)(F)SC(=O)P → CCCC(C)(F)SP.[C-]#[O+]: 2.90 ± 0.09, -0.15 ± 0.03
- C=C(C#CC#N)C(=O)Cl → C=C(Cl)C#CC#N.[C-]#[O+]: 3.43 ± 0.03, 0.50 ± 0.03
- CCC(CC)C(=O)F → CCC(F)CC.[C-]#[O+]: 3.90 ± 0.02, 0.74 ± 0.02